Easiest reactions found, calculated (electronic energies, gas phase; from a machine-learned potential)

Reactions of C/C(F)=C(\N)N1NCC1=C=O

| product | barrier (kcal/mol) | reaction energy (kcal/mol) | kind |
|---|---|---|---|
| C/C(F)=C(N)/N=C1/CNC1=O | 25 ± 2 | -60 ± 1 | [1,3] shift of a group |